Calculated reaction energies (electronic energies, gas phase; relative to separate molecules; products apart, ions in contact; closed-shell steps only; ±0.03 eV)

Start: CC1N=CCN1.NC1OC(=O)O1
→ C[C@H]1NC=CN1[C@@]1(O)O[C@@H](N)O1: energy change +0.42 eV  (addition)
Start: C=C(O)C1(C(C)CF)C=C1
→ C=C=O.CC(CF)C1=CC1: energy change +0.71 eV  (loss of ketene)
→ CC(CF)C1=C(O)CC=C1: energy change -2.22 eV  ([1,3] shift of a group)
→ C[C@H](CF)[C@@]12C[C@@H]1CC2=O: energy change -1.51 eV
→ CC(=O)C1(C(C)CF)C=C1: energy change -0.62 eV  ([1,3] hydrogen shift)
→ C=CCF.CC(O)=C1C=C1: energy change +1.60 eV
Start: C=CC(C)(C)C(C)(Br)SC
→ C=CC(C)(SC)C(C)(C)Br: energy change -0.08 eV
→ C=C(Br)SC.CC=C(C)C: energy change +0.91 eV
Start: C/N=C\C1=CC1
→ C=NC=C1CC1: energy change -0.62 eV  ([1,5] hydrogen shift)
Start: CCCC(=N)Br.NCC1CO1
→ CCCC(=[NH2+])NCC1CO1.[Br-]: energy change -0.97 eV
Start: C=C(F)[C@@]1(C)C[C@@H](O)C1
→ C[C@]1(F)O[C@@H]2C[C@@]1(C)C2: energy change -0.53 eV
→ C=C(F)C1(C)C=CC1.O: energy change +0.78 eV  (loss of water)
→ C=C(F)C(C)(C)CC=O: energy change -0.53 eV
Start: CCN(O)C=C(N)N
→ CC/N=C/C(=N)N.O: energy change -1.52 eV  (loss of water)
→ CC/N=C\C(=N)N.O: energy change -1.18 eV  (loss of water)
→ C=C.NC(N)/C=N\O: energy change +0.86 eV  (loss of ethylene)
→ C=C.NC(N)/C=N/O: energy change +0.82 eV  (loss of ethylene)
Start: CC(C(N)=O)C(=O)Cl
→ CC(C(=N)O)C(=O)Cl: energy change +0.56 eV  ([1,3] hydrogen shift)
→ CC1C(=O)NC1=O.Cl: energy change +0.76 eV  (loss of hydrogen chloride)
→ C/C=C(/O)Cl.N=C=O: energy change +1.47 eV  (loss of isocyanic acid)
→ C/C=C(\O)Cl.N=C=O: energy change +1.46 eV  (loss of isocyanic acid)
→ C/C(C(=O)Cl)=C(\N)O: energy change +0.21 eV  ([1,3] hydrogen shift)
→ C/C(C(=O)Cl)=C(/N)O: energy change +0.40 eV  ([1,3] hydrogen shift)
→ CCC(=O)Cl.N=C=O: energy change +0.62 eV  (loss of isocyanic acid)